Easiest reactions found, calculated (gas phase, electronic energies; products apart)

# CC[C@@H]1C=C[C@@H](N)SC1

| product | barrier (kJ/mol) | reaction energy (kJ/mol) | kind |
|---|---|---|---|
| CCC(/C=C\C=N)CS | 227 ± 3 | 61 ± 3 |  |
| CCC(/C=C\C=[NH2+])C[S-] | 237 ± 3 | 208 ± 3 | ring opening |
| C=C.NC1CC=CCS1 | 257 ± 3 | 109 ± 3 | loss of ethylene |
| CC[C@H]1CS[C@@H]2N[C@@H]2C1 | 329 ± 3 | 53 ± 3 |  |
| C=CC(CC)CSC=N | 332 ± 9 | 61 ± 3 |  |


# ClCC(Cl)C1=[S+][BH2-]CC1

| product | barrier (kJ/mol) | reaction energy (kJ/mol) | kind |
|---|---|---|---|
| ClC[C@@H](Cl)[C@@H]1CCBS1 | 117 ± 3 | -149 ± 3 | hydrogen shift |


# CCC(Br)OC(C)C

| product | barrier (kJ/mol) | reaction energy (kJ/mol) | kind |
|---|---|---|---|
| Br.C/C=C\OC(C)C | 144 ± 2 | 95 ± 3 | loss of hydrogen bromide |
| Br.C/C=C/OC(C)C | 147 ± 2 | 97 ± 3 | loss of hydrogen bromide |
| CC(C)Br.CCC=O | 247 ± 3 | 39 ± 2 |  |
| C=CC.CCC(O)Br | 275 ± 2 | 85 ± 2 | loss of propene |
| CC(C)OC(C)CBr | 278 ± 3 | 15 ± 2 |  |